Computed reactant, transition state and product (gas phase, electronic energies; machine-learned potential, ±3 kJ/mol)

Cl[C@H]1N[C@]2(CO2)O1 → N=C1CO1.O=CCl (retro-[2+2] cycloaddition)

11
reactant, positions in Å
Cl 2.446 -1.596 -0.080
C 1.475 -0.214 0.497
N 0.809 0.540 -0.546
C -0.416 -0.001 -0.014
C -1.772 0.493 -0.011
O -1.330 -0.702 -0.755
O 0.248 -0.595 1.082
H 2.111 0.347 1.171
H 1.015 0.236 -1.488
H -2.038 1.333 -0.638
H -2.414 0.272 0.830

11
transition state, 139 kJ/mol above the reactant
Cl 2.607 -1.547 0.126
C 1.365 -0.161 0.639
N 0.773 0.218 -0.663
C -0.517 0.048 -0.416
C -1.782 0.527 0.047
O -1.487 -0.359 -1.169
O 0.359 -0.528 1.355
H 2.057 0.580 1.034
H 1.148 -0.174 -1.517
H -2.130 1.508 -0.242
H -2.257 -0.002 0.855

11
product, -5 kJ/mol relative to the reactant
Cl 2.533 -1.495 1.315
C 1.564 -0.027 1.421
N 0.643 0.222 -1.286
C -0.579 0.132 -1.025
C -1.666 0.102 -0.101
O -1.776 -0.013 -1.606
O 0.506 0.005 1.954
H 2.079 0.808 0.949
H 0.808 0.162 -2.286
H -2.070 1.023 0.292
H -1.908 -0.811 0.421

Bond lengths, start to saddle to product (Å; atoms in order): C2–N3 1.45, 1.48, 2.87; C4–O7 1.41, 2.06, 3.17


O=C(/C=C/B(O)O)OCCO → OB(O)/C=C/C1(O)OCCO1

20
reactant, positions in Å
C 0.382 1.380 1.092
C 0.126 1.283 -0.219
C 0.133 0.015 -0.982
O -0.116 -0.040 -2.167
O 0.447 -1.051 -0.235
C 0.543 -2.305 -0.932
B 0.356 2.750 1.838
O 0.071 3.870 1.113
O 0.623 2.736 3.175
C -0.782 -3.024 -0.987
O -1.782 -2.329 -1.698
H 0.615 0.473 1.636
H -0.116 2.150 -0.817
H 0.936 -2.127 -1.932
H 1.257 -2.893 -0.360
H 0.064 4.690 1.607
H 0.610 3.589 3.609
H -1.150 -3.189 0.027
H -0.597 -4.005 -1.440
H -1.358 -1.660 -2.245

20
transition state, 192 kJ/mol above the reactant
C 0.251 1.198 1.041
C -0.036 1.000 -0.251
C 0.380 -0.191 -1.014
O 0.461 -0.123 -2.316
O 1.124 -1.066 -0.325
C 0.966 -2.380 -0.871
B -0.182 2.492 1.793
O -0.865 3.445 1.095
O 0.150 2.589 3.113
C -0.553 -2.566 -0.894
O -1.099 -1.341 -1.309
H 0.807 0.430 1.565
H -0.580 1.730 -0.834
H 1.397 -2.416 -1.870
H 1.485 -3.062 -0.207
H -1.117 4.223 1.593
H -0.128 3.394 3.550
H -0.922 -2.804 0.105
H -0.829 -3.371 -1.578
H -0.448 -0.866 -2.303

20
product, 44 kJ/mol relative to the reactant
C 0.291 1.163 0.984
C -0.194 0.841 -0.217
C 0.198 -0.370 -1.010
O 0.693 0.018 -2.265
O 1.146 -1.127 -0.339
C 0.917 -2.474 -0.737
B -0.161 2.446 1.732
O -1.082 3.261 1.132
O 0.389 2.694 2.959
C -0.596 -2.517 -0.777
O -0.929 -1.205 -1.232
H 1.025 0.503 1.432
H -0.923 1.471 -0.712
H 1.355 -2.660 -1.719
H 1.365 -3.127 0.006
H -1.321 4.043 1.629
H 0.086 3.495 3.387
H -1.017 -2.677 0.215
H -1.000 -3.242 -1.478
H 0.018 -0.219 -2.906

Bond lengths, start to saddle to product (Å; atoms in order): O11–H20 0.96, 1.28, 2.16; C3–O11 3.11, 1.90, 1.42; O4–H20 2.04, 1.17, 0.96